C=C=CC(=O)OC with 16 partners: lowest calculated barriers found (electronic energies, gas phase; relative to separate molecules; ±0.6 kcal/mol)

- dimethylborane → COC(=O)/C=C/CB(C)C (barrier 8 kcal/mol, reaction energy -48 kcal/mol)
- nitrone → C=C1ON(C)CC1C(=O)OC (barrier 9 kcal/mol, reaction energy -45 kcal/mol)
- hydroxyborane → C=C/C=C(/OC)OBO (barrier 11 kcal/mol, reaction energy -51 kcal/mol)
- methanethiol → C=C(/C=C(\O)OC)SC (barrier 15 kcal/mol, reaction energy -15 kcal/mol)
- methylamine → C=C(/C=C(\O)OC)NC (barrier 16 kcal/mol, reaction energy -16 kcal/mol)
- hydrogen bromide → C=C=CC(O)(Br)OC (barrier 17 kcal/mol, reaction energy 6 kcal/mol)
- imidazole → C=C1[C@H](C(=O)OC)[C@@H]2N=C[C@H]1N2 (barrier 22 kcal/mol, reaction energy -13 kcal/mol)
- 1,3-butadiene → COC(=O)/C=C1/CC=CCC1 (barrier 23 kcal/mol, reaction energy -57 kcal/mol)
- aniline → C=C(/C=C(/[O-])OC)C1C=CC=CC1=[NH2+] (barrier 25 kcal/mol, reaction energy 23 kcal/mol)
- isoprene → COC(=O)/C=C1/CC=C(C)CC1 (barrier 26 kcal/mol, reaction energy -58 kcal/mol)
- 1-methoxybutadiene → COC(=O)/C=C1/CCC=CC1OC (barrier 27 kcal/mol, reaction energy -53 kcal/mol)
- acetic acid → COC(=O)/C=C\COC(C)=O (barrier 34 kcal/mol, reaction energy -25 kcal/mol)
- hydrogen cyanide → COC(=O)C#CCC=N (barrier 37 kcal/mol, reaction energy -5 kcal/mol)
- 2-methoxybutadiene → C=C=CC1(OC)CC(OC)=CCO1 (barrier 39 kcal/mol, reaction energy -4 kcal/mol)
- methyl vinyl ether → COC(=O)C#CCC(C)OC (barrier 41 kcal/mol, reaction energy -19 kcal/mol)
- water → C=C=CC(O)(O)OC (barrier 45 kcal/mol, reaction energy 6 kcal/mol)